Computed reactions, easiest found (gas phase, no zero-point energy; products apart; closed-shell steps only)

{
 "reactant": "CCC1(Br)CONCC1=O",
 "reactions_kcal_mol": [
  {
   "product": "Br.C/C=C1\\CONCC1=O",
   "barrier": 51.0,
   "reaction_energy": 14.9,
   "error": 0.7,
   "type": "loss of hydrogen bromide"
  },
  {
   "product": "CCC(Br)(CO)C(=O)C=N",
   "barrier": 62.3,
   "reaction_energy": -25.7,
   "error": 0.7
  },
  {
   "product": "CCC1(Br)CONC=C1O",
   "barrier": 69.8,
   "reaction_energy": 5.2,
   "error": 0.7,
   "type": "[1,3] hydrogen shift"
  },
  {
   "product": "CC/C(Br)=C\\ONCC=O",
   "barrier": 84.2,
   "reaction_energy": 21.4,
   "error": 0.7
  }
 ]
}

* * *

{
 "reactant": "CCCNC(C)N(C)NC",
 "reactions_kcal_mol": [
  {
   "product": "C=N.CCCNC(C)NC",
   "barrier": 65.8,
   "reaction_energy": -1.9,
   "error": 0.7
  },
  {
   "product": "C=CN(C)NC.CCCN",
   "barrier": 68.6,
   "reaction_energy": 18.1,
   "error": 0.7
  }
 ]
}

* * *

{
 "reactant": "COC(=S)C=O",
 "reactions_kcal_mol": [
  {
   "product": "CSC(=O)C=O",
   "barrier": 52.0,
   "reaction_energy": -12.7,
   "error": 0.5,
   "type": "[1,3] shift of a group"
  },
  {
   "product": "COC1SC1=O",
   "barrier": 60.0,
   "reaction_energy": 11.5,
   "error": 0.4
  },
  {
   "product": "CO[C]S.[C-]#[O+]",
   "barrier": 60.5,
   "reaction_energy": 41.7,
   "error": 0.4,
   "type": "loss of carbon monoxide"
  },
  {
   "product": "CO[C@@]12O[C@@H]1S2",
   "barrier": 66.6,
   "reaction_energy": 65.7,
   "error": 0.5
  },
  {
   "product": "C=O.O=CC=S",
   "barrier": 78.5,
   "reaction_energy": 26.2,
   "error": 0.4,
   "type": "loss of formaldehyde"
  },
  {
   "product": "CO.O=C=C=S",
   "barrier": 86.8,
   "reaction_energy": 51.2,
   "error": 2.1,
   "type": "loss of methanol"
  }
 ]
}

* * *

{
 "reactant": "C1CC2(O1)SS2",
 "reactions_kcal_mol": [
  {
   "product": "S=S=C1CCO1",
   "barrier": 20.7,
   "reaction_energy": 3.8,
   "error": 0.4,
   "type": "ring opening"
  },
  {
   "product": "C=C.O=C1SS1",
   "barrier": 57.7,
   "reaction_energy": 3.7,
   "error": 0.4,
   "type": "retro-[2+2] cycloaddition"
  }
 ]
}